Lowest calculated barriers found (gas phase, no zero-point energy; reactants and products apart; closed-shell steps only)

reaction, barrier, reaction energy (kcal/mol)
C#N.O=C/C=C/O>>OC1C=COC=N1  26 ± 1  -14 ± 1
C#N.O=C/C=C/O>>N=CC(C=O)C=O  27 ± 1  -7 ± 1
C#N.O=C/C=C/O>>N#CC(O)/C=C\O  31 ± 1  -12 ± 1
C#N.O=C/C=C/O>>C=NC(O)C=C=O  52 ± 1  2 ± 1
C#N.O=C/C=C/O>>N=COC=C=CO  53 ± 1  19 ± 1
C#N.O=C/C=C/O>>O=C[C@H]1C=N[C@@H]1O  62 ± 1  7 ± 1
C=P.O=C/C=C/c1ccc(Cl)cc1>>Clc1ccc(C2C=COPC2)cc1  12 ± 1  -41 ± 1
C=P.O=C/C=C/c1ccc(Cl)cc1>>O=C[C@H]1C=C2C=CC(Cl)=C[C@H]2PC1  17 ± 1  -14 ± 1
C=P.O=C/C=C/c1ccc(Cl)cc1>>O=C/C=C/C1=C[C@H]2PC[C@@H]1C=C2Cl  18 ± 1  -11 ± 1
C=P.O=C/C=C/c1ccc(Cl)cc1>>C=PC(C=O)Cc1ccc(Cl)cc1  31 ± 1  -21 ± 1
C=P.O=C/C=C/c1ccc(Cl)cc1>>C=PC(CC=O)c1ccc(Cl)cc1  31 ± 1  -20 ± 1
C=P.O=C/C=C/c1ccc(Cl)cc1>>C=PC1CC(Cl)=CC=C1/C=C/C=O  50 ± 1  4 ± 1
NCS>>[NH3+]C[S-]  34 ± 1  24 ± 1
NCS>>C=N.S  46 ± 1  20 ± 1
NCS>>NC=S.[H][H]  77 ± 1  18 ± 1
NCS>>N=CS.[H][H]  94 ± 2  29 ± 1
NCOc1ccccc1>>C=N.O=C1C=CC=CC1  50 ± 1  37 ± 1
NCOc1ccccc1>>C=N.Oc1ccccc1  50 ± 1  18 ± 1
NCOc1ccccc1>>C1=C[C@H]2NCO[C@@H]2C=C1  96 ± 2  34 ± 1
CC#C/C=C/C=O.Cl>>CC=C=CC(Cl)C=O  39 ± 1  -8 ± 1
CC#C/C=C/C=O.Cl>>CC(Cl)=C=CCC=O  40 ± 1  -10 ± 1
CCNN(S)C(=O)CC>>CC[NH2+]N([S-])C(=O)CC  26 ± 1  11 ± 1
CCNN(S)C(=O)CC>>CC/C(O)=N\S.CC=N  54 ± 1  2 ± 1
CCNN(S)C(=O)CC>>C=C.CCC(=O)N(N)S  76 ± 1  24 ± 1
CCNN(S)C(=O)CC>>C=NC.CC/C(O)=N\S  87 ± 1  11 ± 1
O=C/C=C/Cc1ccccc1.O=[O+][O-]>>O=C[C@H]1OOO[C@@H]1Cc1ccccc1  7 ± 1  -52 ± 1
O=C/C=C/Cc1ccccc1.O=[O+][O-]>>O=C/C=C/CC1=CC=C[C@H]2OOO[C@@H]12  17 ± 1  -23 ± 1
O=C/C=C/Cc1ccccc1.O=[O+][O-]>>O=C/C=C/Cc1ccc(OOO)cc1  34 ± 2  -43 ± 1
O=C/C=C/Cc1ccccc1.O=[O+][O-]>>O=C/C=C/Cc1cccc(OOO)c1  36 ± 2  -45 ± 1
C=CCCN.c1c[nH]cn1>>NCC[C@H]1C[C@H]2C=N[C@@H]1N2  31 ± 1  -5 ± 1
C=CCCN.c1c[nH]cn1>>NC/C=C/CC1CN=CN1  46 ± 1  -4 ± 1
C=CCCN.c1c[nH]cn1>>C[C@H](CCN)[C@@H]1C=NC=N1  47 ± 1  -9 ± 1
C=CCCN.c1c[nH]cn1>>NCCCCC1C=NC=N1  49 ± 1  -8 ± 1
C=CCCN.c1c[nH]cn1>>C=CC[C@H](N)[C@H]1N=CCN1  70 ± 1  1 ± 1
FB(F)F.NCC=O>>FBF.NCC(=O)F  51 ± 1  31 ± 1
FB(F)F.NCC=O>>NCC(=[OH+])[B-](F)(F)F  69 ± 1  13 ± 1
CN(C)C.NCS>>CN(C)C.N=CS.[H][H]  66 ± 1  29 ± 1
CN(C)C.NCS>>CNC.CNCS  91 ± 1  3 ± 1
CN(C)C.N#CCN>>[CH2-][N+](C)(C)C(=N)CN  57 ± 1  52 ± 1
CN(C)C.N#CCN>>CN(C)CC(=N)CN  94 ± 1  -9 ± 1
CN(C)C.O=C/C=C/C1CCC1>>CN(C)CC(/C=C\O)C1CCC1  43 ± 1  -10 ± 1